Loss of ethane: 10 computed examples (electronic energies, gas phase; products apart; closed-shell steps only; from a machine-learned potential)

(barrier, reaction energy; kcal/mol)
- CCC(CC)(CO)ON → C/C=C(/CO)ON.CC: 114.4 ± 0.6, 22.8 ± 0.6
- BCC(=C=O)[OH+][BH-](CC)OC=O → BCC(=C=O)OBOC=O.CC: 31.8 ± 0.8, -24.1 ± 0.8
- CCC1(S)CCC(N)=C1C → CC.CC1=C(N)CCC1=S: 77.2 ± 0.7, 5.6 ± 0.7
- C#CC(S)(S)CC → C#CC(=S)S.CC: 80.1 ± 0.5, 13.0 ± 0.5
- C=C(CN)NC(=O)CC → C=C(CN)N=C=O.CC: 87.5 ± 0.6, 17.9 ± 0.6
- CCC(CC)(CC#N)NO → CC.CC/C(CC#N)=N\O: 99.5 ± 0.7, 8.3 ± 0.7
- C=CCNCCC → C=CCN=C.CC: 106.1 ± 0.5, 18.8 ± 0.5
- CCC(C)(N)CC(C)=O → CC.CC(=N)CC(C)=O: 100.6 ± 0.6, 15.6 ± 0.6
- CCC=C=C(O)SC → C#CC(=O)SC.CC: 75.2 ± 0.6, 6.9 ± 0.6
- CCPN → CC.N=P: 90.6 ± 0.3, 31.6 ± 0.3